Isomers by computed energy, kJ/mol (gas phase, electronic energies; best shapes found; from a machine-learned potential, ±3 kJ/mol)

| isomer | energy |
|---|---|
| C=C(/[S+]=C(/C)O)c1ccncc1 | 0 |
| CC(=O)[S+]1CC1c1ccncc1 | 11 |
| C=C(O)[S+]1CC1c1ccncc1 | 71 |
| CC(=O)[S+]1CC=C2C=CN1C=C2 | 291 |

| isomer | energy |
|---|---|
| O[C@@H]1[C@H]2CC[C@]1(Cl)OC2 | 0 |
| O=CC1(Cl)CCCCO1 | 6 |
| O=CC(=O)CCCCCl | 15 |
| OC(Cl)C1=CCCCO1 | 18 |
| C=CCCC(O)(Cl)C=O | 41 |
| O=C/C(Cl)=C/CCCO | 56 |
| O=CCCC/C(Cl)=C\O | 57 |
| O=C=C(Cl)CCCCO | 97 |